Calculated reactions (gas phase, no zero-point energy; ±3 kJ/mol)

Reactions of CC1=C(S)C(ON(C)C)O1

| product | barrier (kJ/mol) |
|---|---|
| CC(=O)/C(S)=C/ON(C)C | 53 |
| CC(=O)/C(S)=C\ON(C)C | 94 |
| C/C([O-])=C(\S)C1O[N+]1(C)C | 138 |
| CC#CS.CN(C)OC=O | 226 |